Isomers, calculated energies in kcal/mol (electronic energies, gas phase; best shapes found; ±0.5 kcal/mol)

CCC(CO)CC(=O)O < CCC1COC(O)(O)C1 < CCC(C=C(O)O)CO
0.0, 6.8, 23.2

Nc1cc(=O)o[nH]1 < N=C(N)C1OC1=O < Nc1cc(O)on1 < N=C1CC(=O)ON1 < N=C1C=C([O-])O[NH2+]1 < NC1=C=C(O)ON1
0.0, 0.6, 2.0, 6.2, 30.5, 50.4

CC(=O)N[C@@H]1CO[C@H](O)C1 < CC(=O)NC(CO)CC=O < CC1=N[C@@H](CO)C[C@H](O)O1 < CC1=N[C@@H](CO)C[C@@H](O)O1 < C=C(O)NC(CO)CC=O
0.0, 6.3, 11.5, 11.8, 32.0

C[C@@H]1COC[C@H]1CCO < C=C(C)C(CO)CCO < CC1(C)OCC1CCO
0.0, 6.7, 11.5

CC(=O)C1=CC(C(C)=C=O)C1 < CC(=C=O)O/C(C)=C1/C=CC1 < C=C/C=C(/OC#CC)C(C)=O < CC#COC1(C(C)=O)C=CC1 < CC#CO[C@@]12C=C[C@@H]1[C@]2(C)O
0.0, 31.0, 31.1, 39.8, 73.0

C1=CNN=C2CCCNC=12 < C#CC1=C(N=N)CCCN1 < C#C[C@@H]1N2CCC[C@@]12N=N
0.0, 17.8, 45.0